Substituent effects on [R]C=CN(C)C with silane (addition), calculated (gas phase, electronic energies; relative to separate molecules; lowest routes found; from a machine-learned potential, ±0.6 kcal/mol)

R = carboxy: CN(C)/C=C/C(=O)O.[SiH4] → CN(C)CC([SiH3])C(=O)O

R,barrier / kcal/mol,reaction energy / kcal/mol
carbamoyl,43.2,-22.8
silyl,44.0,-23.9
H,44.2,-25.0
difluoromethyl,45.1,-24.3
methylthio,46.3,-24.3
vinyl,48.6,-19.3
ethynyl,49.0,-22.1
carboxy,49.3,-18.9